Computed reactions, easiest found (gas phase, electronic energies; products apart; from a machine-learned potential)

CS(=O)C(N)(O)CCO
1. CSO.NC(=O)CCO; reaction energy -5.0 ± 0.6 kcal/mol, barrier 38.6 ± 0.6 kcal/mol
2. CS(=O)C(=O)CCO.N; reaction energy 12.3 ± 0.6 kcal/mol, barrier 43.8 ± 0.6 kcal/mol
3. [CH2-][S+](O)C(N)(O)CCO; reaction energy 32.0 ± 0.6 kcal/mol, barrier 55.9 ± 0.6 kcal/mol
4. CS(=O)C(=N)CCO.O; reaction energy 17.8 ± 0.6 kcal/mol, barrier 60.9 ± 0.6 kcal/mol
C#CCC(N)(O)CC(C)(C)C
1. C=C=C.CC(C)(C)CC(N)=O; reaction energy -4.4 ± 0.8 kcal/mol, barrier 39.0 ± 0.8 kcal/mol
2. C#CCC(=O)CC(C)(C)C.N; reaction energy 6.2 ± 0.8 kcal/mol, barrier 40.7 ± 0.8 kcal/mol
3. C#CCC(=N)O.CC(C)(C)C; reaction energy 5.6 ± 0.8 kcal/mol, barrier 95.7 ± 0.8 kcal/mol
COC(=O)C(N)(O)COC(F)(F)F
1. COC(=O)C(=O)COC(F)(F)F.N; reaction energy 16.7 ± 0.9 kcal/mol, barrier 39.6 ± 0.9 kcal/mol
2. COC(=O)C(=N)COC(F)(F)F.O; reaction energy 15.6 ± 0.9 kcal/mol, barrier 58.7 ± 0.9 kcal/mol
CP(C)CC(N)(O)c1ccco1
1. CP(C)CC(=N)c1ccco1.O; reaction energy 8.1 ± 0.8 kcal/mol, barrier 51.4 ± 0.8 kcal/mol
2. CP(C)C.NC(=O)c1ccco1; reaction energy -4.2 ± 0.8 kcal/mol, barrier 70.0 ± 0.8 kcal/mol
3. CP(C)C[C@]1(O)N[C@@]12C=CCO2; reaction energy 29.4 ± 0.8 kcal/mol, barrier 81.8 ± 0.8 kcal/mol
4. CP(C)C.N=C(O)c1ccco1; reaction energy 7.4 ± 0.8 kcal/mol, barrier 84.2 ± 2.2 kcal/mol
5. CP(C)CC(N)(O)C=C=CC=O; reaction energy 31.8 ± 0.8 kcal/mol, barrier 89.6 ± 0.9 kcal/mol
6. C=C=CC(=O)C(N)(O)CP(C)C; reaction energy 26.7 ± 0.8 kcal/mol, barrier 92.9 ± 0.8 kcal/mol
N#CCCC(N)(O)c1ccco1
1. N.N#CCCC(=O)c1ccco1; reaction energy 5.6 ± 0.8 kcal/mol, barrier 38.8 ± 0.8 kcal/mol
2. N#CCCC(=N)c1ccco1.O; reaction energy 8.4 ± 0.8 kcal/mol, barrier 54.2 ± 0.9 kcal/mol
3. N=C1CCC(N)(c2ccco2)O1; reaction energy -1.7 ± 0.8 kcal/mol, barrier 64.6 ± 0.8 kcal/mol
4. N#CC[CH-]C([NH3+])(O)c1ccco1; reaction energy 66.5 ± 0.8 kcal/mol, barrier 71.3 ± 0.8 kcal/mol
5. NC1(c2ccco2)CC[C]NO1; reaction energy 71.9 ± 0.8 kcal/mol, barrier 79.1 ± 0.8 kcal/mol
6. CCC#N.N=C(O)c1ccco1; reaction energy 8.2 ± 0.8 kcal/mol, barrier 82.0 ± 0.8 kcal/mol
7. N#CCCC(N)=O.c1ccoc1; reaction energy 0.9 ± 0.8 kcal/mol, barrier 82.3 ± 0.8 kcal/mol
CC(=O)CC(C)(N)O
1. CC(=O)CC(C)=O.N; reaction energy 11.2 ± 0.6 kcal/mol, barrier 39.2 ± 0.6 kcal/mol
2. C=C(C)O.CC(=N)O; reaction energy 22.7 ± 0.6 kcal/mol, barrier 41.6 ± 0.6 kcal/mol
3. C[C@@]1(N)C[C@](C)(O)O1; reaction energy 12.4 ± 0.6 kcal/mol, barrier 51.8 ± 0.6 kcal/mol
4. C=C(N)CC(C)=O.O; reaction energy 17.9 ± 0.6 kcal/mol, barrier 52.3 ± 0.6 kcal/mol
5. CC(=N)CC(C)=O.O; reaction energy 15.2 ± 0.6 kcal/mol, barrier 54.6 ± 0.6 kcal/mol
6. CC(=O)/C=C(\C)N.O; reaction energy 13.0 ± 0.6 kcal/mol, barrier 60.9 ± 0.6 kcal/mol
7. C.CC(=O)CC(N)=O; reaction energy -1.9 ± 0.6 kcal/mol, barrier 77.9 ± 0.6 kcal/mol